Computed reactant, transition state and product (gas phase, electronic energies; ±1.3 kcal/mol)

C/C=C(\S)C/C=C/S → C[C@H]1C(=S)CC[C@H]1S

Start (Å)
C 2.197 1.671 -0.817
C 1.645 0.398 -0.262
C 0.613 0.286 0.582
S -0.191 1.732 1.213
C 0.132 -1.041 1.095
C -1.209 -1.478 0.569
C -1.854 -0.889 -0.439
S -3.460 -1.397 -0.944
H 2.459 1.551 -1.867
H 3.104 1.971 -0.289
H 1.478 2.485 -0.733
H 2.139 -0.523 -0.551
H -1.362 1.139 1.465
H 0.873 -1.802 0.837
H 0.087 -1.010 2.186
H -1.654 -2.344 1.049
H -1.437 -0.029 -0.944
H -3.365 -0.971 -2.206

Saddle point (Å), 41.9 kcal/mol above the start
C 1.859 1.975 -0.759
C 1.483 0.634 -0.235
C 0.649 0.395 0.811
S -0.157 1.614 1.711
C 0.206 -0.995 1.173
C -1.293 -1.023 0.830
C -1.493 -1.192 -0.599
S -3.077 -1.307 -1.239
H 1.842 1.979 -1.849
H 2.873 2.242 -0.452
H 1.181 2.737 -0.379
H 1.949 -0.231 -0.699
H -1.627 0.015 1.164
H 0.753 -1.757 0.614
H 0.340 -1.168 2.239
H -1.895 -1.718 1.418
H -0.670 -1.019 -1.283
H -2.730 -1.431 -2.525

Product (Å), -16.3 kcal/mol from the start
C 0.688 1.543 -1.193
C 0.668 0.275 -0.366
C 0.708 0.463 1.135
S 1.139 1.796 1.937
C 0.242 -0.833 1.738
C -0.881 -1.279 0.799
C -0.500 -0.727 -0.598
S -2.021 -0.042 -1.315
H 0.696 1.307 -2.257
H 1.579 2.123 -0.962
H -0.183 2.159 -0.982
H 1.584 -0.290 -0.586
H -1.818 -0.829 1.127
H 1.080 -1.537 1.694
H -0.056 -0.726 2.777
H -1.023 -2.357 0.781
H -0.169 -1.530 -1.250
H -1.542 0.234 -2.533

Changing bonds at start, saddle and product (Å; atoms numbered as listed): S4–H13 1.34, 2.24, 4.04; C2–C7 3.73, 3.51, 1.56; C6–H13 2.77, 1.14, 1.09